Calculated relative energies of isomers, kJ/mol (gas phase, no zero-point energy; best shapes found; from a machine-learned potential)

| isomer | energy |
|---|---|
| C=CON/C=C(/N)N=O | 0 |
| C=CC(NO)C(=N)N=O | 6 ± 9 |
| C[C@@H]1ON[C@H]1C(=N)N=O | 23 ± 9 |

| isomer | energy |
|---|---|
| O=C[C@@H]1O[C@@H]1O | 0 |
| OC1C=COO1 | 173 ± 1 |
| O=C/C=C\OO | 201 ± 1 |
| O/C=C\C1OO1 | 229 ± 1 |

| isomer | energy |
|---|---|
| CCC(O)(Cl)C(C)=O | 0 |
| CC(=O)C(C)(O)CCl | 12 ± 2 |
| C=C(O)C(O)(Cl)CC | 56 ± 2 |

| isomer | energy |
|---|---|
| NCCC(F)OC(F)(F)F | 0 |
| NCC(F)COC(F)(F)F | 14 ± 3 |
| NC(CF)COC(F)(F)F | 15 ± 3 |

| isomer | energy |
|---|---|
| C[C@@H]1[C@@H](C)C(=O)N(S)[C@H]1C | 0 |
| CC1=C(O)N(S)[C@@H](C)[C@@H]1C | 92 ± 3 |
| C=C[C@H](C)[C@H](C)/C(O)=N/S | 125 ± 3 |
| C=CC(C)/C(C)=C(/O)NS | 181 ± 3 |
| C[C@H]1[C@H](C)[C@]2(C)SN1[C-]2[OH2+] | 465 ± 3 |

| isomer | energy |
|---|---|
| CC(Br)=C=CCC=O | 0 |
| C=C(C#CBr)COC | 119 ± 2 |
| CO[C@@H]1C[C@@H]1C#CBr | 151 ± 2 |
| COC1C=C=C(Br)C1 | 211 ± 9 |